Calculated reactions and barriers (gas phase, electronic energies; reactants and products apart)

C(C=[CH2:4])=[CH2:3].CC(=O)/[CH:2]=[CH:1]/CCl>>CC(=O)[C@H:2]1[C@H:1](CCl)[CH2:3]C=C[CH2:4]1
formed C1–C3, C2–C4
Ea = 17.3 ± 0.8 kcal/mol, ΔE -44.5 ± 0.8 kcal/mol

C(C=[CH2:4])=[CH2:3].C[C:1](/C=C/CCl)=[O:2]>>C[C:1]1(/C=C/CCl)[O:2][CH2:3]C=C[CH2:4]1
formed C1–C4, O2–C3
Ea = 29.8 ± 0.8 kcal/mol, ΔE -18.5 ± 0.8 kcal/mol

C=C[CH:4]=[CH2:3].CC(=O)/[CH:1]=C/[CH2:2]Cl>>C=C[C@H:4]([C@H:1](/C=[CH:2]\Cl)C(C)=O)[CH3:3]
broken C2–H5; formed C1–C4, H5–C3
Ea = 35.6 ± 0.8 kcal/mol, ΔE -21.0 ± 0.8 kcal/mol

C=C[CH:3]=[CH2:4].ClC/C=C/C(=[O:1])[CH3:2]>>C=C[CH:3]([O:1]C(/C=C/CCl)=[CH2:2])[CH3:4]
broken C2–H5; formed O1–C3, H5–C4
Ea = 41.1 ± 0.8 kcal/mol, ΔE -4.5 ± 0.8 kcal/mol

CCCC(=O)[CH:2]=[CH2:1].[O+](=[O:3])[O-:4]>>CCCC(=O)[CH:2]1[CH2:1][O:4]O[O:3]1
formed C1–O4, C2–O3
Ea = 1.9 ± 0.5 kcal/mol, ΔE -54.1 ± 0.4 kcal/mol

C=CC(=O)C[CH2:1]C.[O+](=[O:2])[O-:3]>>C=CC(=O)C[CH:1](C)[O:2]O[OH:3]
broken C1–H4; formed C1–O2, H4–O3
Ea = 24.4 ± 2.0 kcal/mol, ΔE -47.7 ± 0.4 kcal/mol

C=[CH:1]C(=O)CCC.[O+](=[O:2])[O-:3]>>C=[C:1](C(=O)CCC)[O:2]O[OH:3]
broken C1–H4; formed C1–O2, H4–O3
Ea = 32.3 ± 2.0 kcal/mol, ΔE -47.4 ± 0.4 kcal/mol

N#C[C:1](COc1ccccc1)([OH:2])[Cl:3]>>N#C[C:1](COc1ccccc1)=[O:2].[ClH:3]
broken C1–Cl3, O2–H4; formed Cl3–H4
Ea = 46.0 ± 0.9 kcal/mol, ΔE 10.1 ± 0.9 kcal/mol

N#C[C:1](O)([CH2:2]Oc1ccccc1)[Cl:3]>>N#C/[C:1](O)=[CH:2]/Oc1ccccc1.[ClH:3]
broken C1–Cl3, C2–H4; formed Cl3–H4
Ea = 48.6 ± 0.9 kcal/mol, ΔE 13.1 ± 0.9 kcal/mol

Cl[C:1](COc1ccccc1)([OH:2])[C:3]#[N:4]>>Cl[C:1](COc1ccccc1)=[O:2].[C-:3]#[NH+:4]
broken C1–C3, O2–H5; formed N4–H5
Ea = 65.1 ± 0.9 kcal/mol, ΔE 21.1 ± 0.9 kcal/mol